Computed reactant, transition state and product (electronic energies, gas phase; ±4 kJ/mol)

[N-]=[N+]=NC(=O)Cc1ccc([N+](=O)[O-])cc1 → N#N.O=C=NCc1ccc([N+](=O)[O-])cc1 (loss of nitrogen)

21
reactant, positions in Å
C 1.6 -1.3 -0.4
C 1.2 -1.5 -1.9
O 1.7 -0.9 -2.8
N 0.1 -2.3 -2.0
N -0.3 -2.4 -3.2
N -0.6 -2.5 -4.3
C 0.7 -0.3 0.2
C 0.8 1.0 -0.1
C -0.1 2.0 0.5
C -1.0 1.5 1.4
N -1.9 2.5 2.1
O -2.7 2.1 2.8
O -1.7 3.7 1.8
C -1.2 0.2 1.8
C -0.3 -0.7 1.2
H 2.6 -1.0 -0.4
H 1.5 -2.3 0.1
H 1.5 1.3 -0.8
H 0.0 3.0 0.3
H -1.9 -0.1 2.5
H -0.4 -1.8 1.4

21
transition state, 112 kJ/mol above the reactant
C 1.4 -1.4 -0.4
C 1.0 -1.4 -1.9
O 1.2 -0.5 -2.7
N 0.5 -2.6 -2.0
N 0.0 -2.7 -3.7
N -0.4 -3.1 -4.7
C 0.6 -0.3 0.3
C 0.8 1.0 -0.0
C 0.0 2.0 0.6
C -0.9 1.6 1.5
N -1.8 2.7 2.1
O -2.6 2.3 2.9
O -1.5 3.8 1.8
C -1.2 0.3 1.8
C -0.4 -0.7 1.2
H 2.5 -1.1 -0.4
H 1.3 -2.3 0.1
H 1.6 1.3 -0.7
H 0.2 3.1 0.4
H -2.0 0.0 2.5
H -0.6 -1.7 1.4

21
product, -219 kJ/mol relative to the reactant
C 1.4 -1.5 -0.1
C 1.0 -0.8 -2.4
O 0.7 -0.1 -3.3
N 1.3 -1.6 -1.6
N -0.0 -2.9 -4.7
N -0.4 -2.8 -5.8
C 0.6 -0.5 0.5
C 0.9 0.9 0.3
C 0.1 1.9 0.8
C -1.0 1.5 1.6
N -1.8 2.6 2.2
O -2.7 2.2 2.9
O -1.5 3.7 1.9
C -1.3 0.2 1.9
C -0.5 -0.8 1.3
H 2.5 -1.4 0.1
H 1.2 -2.5 0.3
H 1.7 1.1 -0.4
H 0.3 2.9 0.6
H -2.1 -0.1 2.5
H -0.7 -1.8 1.5

Bond lengths, start to saddle to product (Å; atoms in order): C1-C2 1.51, 1.59, 2.44; N4-N5 1.25, 1.81, 3.67; C1-N4 2.42, 2.20, 1.45